Calculated start, saddle point and product (gas phase, electronic energies; machine-learned potential, ±0.5 kcal/mol)

C=CNC(C)=S → C=C/N=C(\C)S ([1,3] hydrogen shift)

Start (Å)
C 0.356 -0.781 2.255
C 0.167 -0.168 1.084
N -0.008 -0.852 -0.115
C -0.199 -0.326 -1.348
C -0.223 1.172 -1.444
S -0.398 -1.306 -2.655
H 0.486 -0.195 3.151
H 0.384 -1.858 2.338
H 0.139 0.907 1.009
H 0.002 -1.861 -0.087
H -0.339 1.459 -2.481
H -1.055 1.577 -0.864
H 0.700 1.600 -1.052

Saddle point (Å), 36 kcal/mol above the start
C 0.371 -0.827 2.309
C 0.186 -0.164 1.164
N 0.004 -0.819 -0.050
C -0.181 -0.229 -1.205
C -0.229 1.243 -1.439
S -0.361 -1.455 -2.383
H 0.509 -0.289 3.232
H 0.387 -1.907 2.327
H 0.169 0.921 1.140
H -0.115 -1.962 -0.838
H -0.346 1.462 -2.495
H -1.068 1.678 -0.894
H 0.685 1.711 -1.077

Product (Å), +11 kcal/mol from the start
C 0.395 -0.537 2.442
C 0.197 -0.027 1.223
N 0.034 -0.870 0.121
C -0.152 -0.354 -1.032
C -0.223 1.111 -1.384
S -0.367 -1.411 -2.421
H 0.522 0.112 3.295
H 0.432 -1.607 2.587
H 0.160 1.049 1.083
H -0.259 -2.543 -1.716
H -0.330 1.246 -2.457
H -1.074 1.576 -0.889
H 0.681 1.623 -1.059

Changing bonds at start, saddle and product (Å; atoms numbered as listed): N3–H10 1.01, 1.39, 2.50; S6–H10 2.66, 1.64, 1.34


NC(N)(O)CCP → N.NC(=O)CCP (loss of ammonia)

Start (Å)
N 0.868 -1.728 1.364
C 0.727 -0.485 0.645
N 0.467 0.516 1.658
O 1.896 -0.080 -0.052
C -0.343 -0.694 -0.433
C -0.534 0.449 -1.430
P -1.350 1.957 -0.720
H 1.196 -2.451 0.739
H 1.554 -1.609 2.099
H -0.297 0.217 2.248
H 0.217 1.401 1.237
H 2.489 0.277 0.616
H -0.051 -1.582 -0.998
H -1.278 -0.937 0.074
H -1.123 0.086 -2.271
H 0.438 0.757 -1.813
H -2.642 1.410 -0.555
H -1.665 2.592 -1.941

Saddle point (Å), 38 kcal/mol above the start
N 0.849 -1.701 1.505
C 0.801 -0.562 0.611
N 0.607 0.700 1.510
O 2.012 -0.190 0.131
C -0.303 -0.726 -0.438
C -0.399 0.430 -1.435
P -1.468 1.814 -0.826
H 0.197 -2.426 1.242
H 1.788 -2.072 1.462
H 0.479 0.455 2.483
H -0.082 1.378 1.196
H 1.709 0.781 1.034
H -0.029 -1.629 -0.985
H -1.263 -0.922 0.050
H -0.771 0.069 -2.391
H 0.608 0.820 -1.593
H -2.728 1.246 -1.115
H -1.441 2.632 -1.974

Product (Å), -9 kcal/mol from the start
N 1.123 -2.523 0.273
C 1.032 -1.177 0.112
N 0.479 1.512 2.161
O 2.006 -0.450 0.198
C -0.358 -0.642 -0.162
C -0.328 0.490 -1.181
P -1.924 1.430 -1.154
H 0.303 -3.097 0.302
H 1.997 -2.904 0.583
H 0.898 1.941 2.975
H 0.018 2.254 1.650
H 1.235 1.171 1.579
H -1.023 -1.442 -0.492
H -0.727 -0.271 0.798
H -0.100 0.106 -2.173
H 0.465 1.186 -0.909
H -2.748 0.417 -1.699
H -1.779 2.095 -2.391

Bond lengths, start to saddle to product (Å; atoms in order): C2–N3 1.45, 1.56, 3.43; O4–H12 0.96, 1.36, 2.26; N3–H12 2.29, 1.20, 1.01


CS.[S-]C1=CCC1 → CS.[CH-]=C(S)C=C

Start (Å)
C -0.574 1.588 -0.471
C 0.654 1.029 -0.298
C 1.039 1.267 -1.757
C -0.374 1.901 -1.938
S 1.529 0.274 0.971
H -1.405 1.752 0.206
H 1.216 0.356 -2.331
H 1.877 1.952 -1.901
H -0.364 2.961 -2.215
H -1.018 1.366 -2.643
H -0.449 -0.863 0.985
C -0.396 -2.765 2.321
S -1.440 -1.769 1.230
H 0.051 -2.129 3.082
H 0.396 -3.250 1.757
H -1.019 -3.520 2.797

Saddle point (Å), 84 kcal/mol above the start
C -1.073 2.285 0.543
C 0.116 1.583 0.368
C 0.335 1.318 -1.001
C -0.964 1.523 -1.531
S 1.174 1.042 1.718
H -1.633 2.055 1.474
H 0.614 -0.866 -0.906
H 1.268 1.433 -1.542
H -1.132 2.009 -2.495
H -1.782 0.898 -1.200
H 1.649 -0.085 1.167
C 0.253 -2.686 0.647
S 1.018 -2.171 -0.912
H 0.705 -2.178 1.495
H 0.419 -3.757 0.740
H -0.816 -2.491 0.639

Product (Å), +45 kcal/mol from the start
C -0.928 1.220 0.724
C 0.330 1.190 0.261
C 0.745 1.479 -1.123
C -0.078 1.511 -2.182
S 1.807 0.780 1.331
H -0.969 0.935 1.786
H -0.397 -0.913 -0.792
H 1.804 1.652 -1.286
H 0.305 1.730 -3.171
H -1.138 1.341 -2.051
H 2.311 -0.225 0.593
C -0.764 -2.143 1.167
S -0.335 -2.239 -0.588
H -0.035 -1.533 1.693
H -0.753 -3.160 1.557
H -1.752 -1.710 1.288

Changing bonds at start, saddle and product (Å; atoms numbered as listed): C1–C4 1.51, 2.21, 3.04; C3–H7 1.09, 2.20, 2.67; H11–S13 1.37, 3.01, 3.53; S5–H11 2.28, 1.34, 1.34; H7–S13 4.92, 1.37, 1.34